Loss of formaldehyde, calculated barrier and reaction energy (gas phase, no zero-point energy; products apart, ions in contact; closed-shell steps only; from a machine-learned potential)

barrier, reaction energy in kcal/mol
COC(=O)C(Br)CCN → C=O.NCCC(Br)C=O: 82.8 ± 0.6, 33.5 ± 0.7
O=C[C@H]1CO[C@H](ON=O)C1 → C=O.O=NOC1CC=CO1: 68.0 ± 0.7, 29.0 ± 0.7
C=C[C@H](CO)C[C@H](C=C)C1CC1 → C=CC(C/C=C/C)C1CC1.C=O: 43.1 ± 0.5, 16.8 ± 0.5
C[C@@]1(C#N)CS[C@]1(C)CO → C=O.C[C@@H]1SC[C@@]1(C)C#N: 95.2 ± 0.7, 22.6 ± 0.7
COCO/C(C)=[S+]\C → C=O.C=[O+]C(C)SC: 44.4 ± 0.6, 33.4 ± 0.6
CCC(Br)CCO → C=O.CCC(C)Br: 93.3 ± 0.5, 18.1 ± 0.5
COCCCC(Br)C(N)=O → C=O.CCCC(Br)C(N)=O: 89.7 ± 2.1, 9.6 ± 0.7
COC(=C=C=O)CCF → C=O.O=C=C=CCCF: 85.9 ± 0.7, 26.8 ± 0.6
C=C[C@H](CO)C[C@@H](Cl)C=C → C=CCCC(Cl)C=C.C=O: 91.3 ± 0.7, 18.9 ± 0.7
CS(=O)(=O)O[C@H]1C[C@@H](C=O)CO1 → C=O.CS(=O)(=O)OC1C=CCO1: 83.4 ± 0.8, 30.0 ± 0.8